Calculated reactions, lowest barriers found (gas phase, no zero-point energy; closed-shell steps only)

product, reaction energy, barrier (kcal/mol)

# CC#COC(=O)O
CC(=C=O)O[C]O	35.1 ± 0.3	73.1 ± 0.3  ([2,3] sigmatropic shift)
# CC#C[C@@H]1C=C[C@H](C)C1
C=C=C1[C@H]2C[C@@H](C)C[C@@H]12	17.9 ± 0.4	63.6 ± 0.4
# C/N=C(/C)C#CF
C=NC(C)=C=CF	-10.5 ± 0.5	33.9 ± 0.5  ([1,5] hydrogen shift)
C=C(C#CF)NC	4.7 ± 0.5	66.3 ± 0.5  ([1,3] hydrogen shift)
CC1=C=C(F)CN1	-6.1 ± 0.5	82.4 ± 0.6